Lowest calculated barriers found (electronic energies, gas phase; from a machine-learned potential, ±0.6 kcal/mol)

From CC1(N=O)CC(F)=C1F
1. C=C(F)/C(F)=C(/C)N=O; ΔE = -9.9 kcal/mol; Ea = 26.8 kcal/mol  (ring opening)
2. C[C@]12C=C(F)[C@@]1(F)N2O; ΔE = +23.2 kcal/mol; Ea = 52.5 kcal/mol